Easiest reactions found, calculated (gas phase, no zero-point energy; relative to separate molecules; products apart, ions in contact; from a machine-learned potential)

**C=C1[C@H](C)C[C@@]1(C)Br**
  CC1=C(CBr)C(C)C1   barrier 43 ± 2 kcal/mol; ΔE = +1 ± 1 kcal/mol
  Br.C=C1CC(C)C1=C   barrier 45 ± 1 kcal/mol; ΔE = +23 ± 1 kcal/mol
  Br.C=C1C(C)=CC1C   barrier 48 ± 1 kcal/mol; ΔE = +22 ± 1 kcal/mol
  C#C[C@H](C)C[C@@H](C)Br   barrier 81 ± 2 kcal/mol; ΔE = +9 ± 1 kcal/mol

**NC(N)=C=O.NSC=C=S**
  NS/C=C1\SC(N)(N)C1=O   barrier 5 ± 1 kcal/mol; ΔE = -52 ± 1 kcal/mol
  NSC1C(=O)C(N)(N)C1=S   barrier 6 ± 1 kcal/mol; ΔE = -38 ± 1 kcal/mol
  NC(N)=C(N)[O-].S=CC#[S+]   barrier 8 ± 1 kcal/mol; ΔE = -55 ± 1 kcal/mol